Hydrogen shift, calculated (electronic energies, gas phase; closed-shell steps only; from a machine-learned potential)

barrier, reaction energy in kcal/mol
COC/C=C(\C)c1ccc(N)cc1>>COC/C=C(\C)C1=CCC(=N)C=C1  81 ± 1  27 ± 1
CC1=CCC2NC=C12>>CC1=C2[CH-][NH+]=C2CC1  85 ± 1  38 ± 1
C=C1SSN2CC(C)B12>>C=C1SS[N+]2=CC(C)[BH-]12  57 ± 1  22 ± 1
CN1CCNC1F>>C[NH+]1C[CH-]NC1F  84 ± 1  78 ± 1
CCN1COC2=C1CNB2C>>CC[N+]1=COC2=[B-](C)NCC21  68 ± 1  37 ± 1
O/C=C\C=C\Cc1ccccc1>>O\C=C/C=C/C=C1/C=CC=CC1  95 ± 1  24 ± 1
C/C=C\c1cccs1>>C=C/C=C1/C=CCS1  83 ± 1  12 ± 1
CC[Si]1(C)CCNP(F)N1>>CC[Si]1(C)CC[NH2+]P(F)[N-]1  55 ± 1  21 ± 1
C=C(C)c1ccc(N)cc1>>C=C(C)C1=CCC(=N)C=C1  81 ± 1  26 ± 1
C/C=C\c1ccc(F)cc1>>C=C/C=C1\C=CC(F)=CC1  77 ± 2  29 ± 1
CCN1CCSC1(F)Br>>CC[NH+]1C[CH-]SC1(F)Br  77 ± 1  72 ± 1
C/C(=C\c1ccc(N)cc1)c1cccs1>>C/C(=C\C1=CCC(=N)C=C1)c1cccs1  82 ± 1  28 ± 1